Addition: 5 computed examples (gas phase, no zero-point energy; relative to the pair in contact; closed-shell steps only)

(reaction energy, barrier; kcal/mol)
C=CC(=O)CCN.C=[N+]([O-])[O-] | NCC/C([O-])=C\CC[N+](=O)[O-] | -9.6 ± 0.8 | 9.8 ± 0.8
C=[N+]([O-])[O-].CC(=C=O)CC#N | C/C(CC#N)=C(\[O-])C[N+](=O)[O-] | -25.2 ± 0.8 | 2.9 ± 0.8
C=CC(=O)CCN.C=[N+]([O-])[O-] | C=[N+]([O-])OC/C=C(\[O-])CCN | 8.1 ± 0.8 | 15.0 ± 0.8
N.[O-]C#CC1CCC1 | N/C(O)=[C-]\C1CCC1 | 25.9 ± 0.6 | 62.4 ± 0.6
O.[C-]#CC(C)=O | CC([O-])=C=CO | -3.5 ± 0.3 | 29.6 ± 0.2